Easiest reactions found, calculated (electronic energies, gas phase; reactants and products apart; closed-shell steps only)

reactant: CC(=O)OC(CO)C(C)=O
product: C=O.CC(=O)O/C=C(\C)O
reaction energy: 1.47 ± 0.02 eV
barrier: 1.89 ± 0.02 eV

reactant: CC(=O)OC(CO)C(C)=O
product: CC(=O)[C@H]1CO[C@](C)(O)O1
reaction energy: 0.30 ± 0.02 eV
barrier: 2.07 ± 0.02 eV

reactant: CC(=O)OC(CO)C(C)=O
product: CC1=C(CO)OC(C)(O)O1
reaction energy: 0.65 ± 0.02 eV
barrier: 2.17 ± 0.02 eV

reactant: CC(=O)OC(CO)C(C)=O
product: C=C1O[C@H](CO)[C@](C)(O)O1
reaction energy: 0.78 ± 0.02 eV
barrier: 2.44 ± 0.02 eV

reactant: CC(=O)OC(CO)C(C)=O
product: C=C(O)C(CO)OC(C)=O
reaction energy: 0.50 ± 0.02 eV
barrier: 3.14 ± 0.02 eV

reactant: CC(=O)OC(CO)C(C)=O
product: C=C=O.CC(=O)C(O)CO
reaction energy: 1.54 ± 0.02 eV
barrier: 3.35 ± 0.02 eV

reactant: CC(=O)OC(CO)C(C)=O
product: C=C(O)OC(CO)C(C)=O
reaction energy: 1.17 ± 0.02 eV
barrier: 3.37 ± 0.02 eV


reactant: OCc1ccc(S)cc1
product: OCC1=CCC(=S)C=C1
reaction energy: 0.99 ± 0.03 eV
barrier: 2.81 ± 0.03 eV

reactant: OCc1ccc(S)cc1
product: SC1=CCC2(C=C1)CO2
reaction energy: 1.81 ± 0.03 eV
barrier: 3.57 ± 0.03 eV

reactant: OCc1ccc(S)cc1
product: C=O.Sc1ccccc1
reaction energy: 0.84 ± 0.03 eV
barrier: 3.89 ± 0.03 eV

reactant: OCc1ccc(S)cc1
product: OC=C1C=CC(S)C=C1
reaction energy: 0.96 ± 0.03 eV
barrier: 4.11 ± 0.03 eV


reactant: CC[C@H]1C[C@@]1(F)CN
product: CCC/C=C(/F)CN
reaction energy: -0.29 ± 0.02 eV
barrier: 3.11 ± 0.09 eV

reactant: CC[C@H]1C[C@@]1(F)CN
product: CC/C=C/C(F)CN
reaction energy: -0.32 ± 0.02 eV
barrier: 3.24 ± 0.02 eV

reactant: CC[C@H]1C[C@@]1(F)CN
product: CCC(C)/C(F)=C/N
reaction energy: -0.53 ± 0.02 eV
barrier: 3.28 ± 0.09 eV


reactant: C[SiH2]C(=C=C=O)C(=O)C#CN
product: C[SiH2]C#CC(=O)C(N)=C=C=O
reaction energy: -1.03 ± 0.03 eV
barrier: 0.70 ± 0.03 eV

reactant: C[SiH2]C(=C=C=O)C(=O)C#CN
product: C[SiH2]C(=C=C=O)C(O)=C=C=N
reaction energy: 0.13 ± 0.03 eV
barrier: 2.05 ± 0.03 eV

reactant: C[SiH2]C(=C=C=O)C(=O)C#CN
product: C[SiH2]C(=C=C=O)C(=O)C=C=N
reaction energy: -0.65 ± 0.03 eV
barrier: 3.45 ± 0.03 eV


reactant: CC#CN1CN1.CC1C=CC1=S
product: CC1=C=NCN[C@H]2C(=S)[C@H](C)[C@@H]12
reaction energy: -3.04 ± 0.04 eV
barrier: 0.94 ± 0.04 eV

reactant: CC#CN1CN1.CC1C=CC1=S
product: CC1=C=NCN[C@H]2[C@@H]1C(=S)[C@H]2C
reaction energy: -2.96 ± 0.04 eV
barrier: 0.95 ± 0.04 eV

reactant: CC#CN1CN1.CC1C=CC1=S
product: CC1=C(N2CN2)[C@H]2C=C(S1)[C@@H]2C
reaction energy: -0.68 ± 0.04 eV
barrier: 1.27 ± 0.04 eV

reactant: CC#CN1CN1.CC1C=CC1=S
product: CC#CN1N[C@H]1[C@H]1C=C(S)[C@H]1C
reaction energy: -1.01 ± 0.04 eV
barrier: 3.16 ± 0.04 eV


reactant: N[C@H]1CO[C@H](CF)O1
product: N=CCOC(O)CF
reaction energy: 0.46 ± 0.02 eV
barrier: 2.55 ± 0.02 eV

reactant: N[C@H]1CO[C@H](CF)O1
product: NC(CO)O/C=C/F
reaction energy: 0.76 ± 0.02 eV
barrier: 3.16 ± 0.02 eV

reactant: N[C@H]1CO[C@H](CF)O1
product: FCC1OC=CO1.N
reaction energy: 1.02 ± 0.02 eV
barrier: 3.17 ± 0.02 eV

reactant: N[C@H]1CO[C@H](CF)O1
product: N[C@H]1CO[C@H](F)CO1
reaction energy: -0.10 ± 0.02 eV
barrier: 3.21 ± 0.03 eV

reactant: N[C@H]1CO[C@H](CF)O1
product: NC(O)CO/C=C/F
reaction energy: 0.71 ± 0.02 eV
barrier: 3.23 ± 0.02 eV

reactant: N[C@H]1CO[C@H](CF)O1
product: C=C1OCC(N)O1.F
reaction energy: 0.25 ± 0.02 eV
barrier: 3.26 ± 0.02 eV

reactant: N[C@H]1CO[C@H](CF)O1
product: NC(O)CO/C=C\F
reaction energy: 0.76 ± 0.02 eV
barrier: 3.43 ± 0.02 eV


reactant: C[C@H]1CC[C@@H]2[C@H](C)N12
product: C[CH-][N+]1=CCCC1C
reaction energy: 0.59 ± 0.03 eV
barrier: 2.06 ± 0.03 eV


reactant: CC(=O)Nc1ccc(C(=O)O)cc1
product: CC(=O)/N=C1\C=CC(C(=O)O)=CC1
reaction energy: 1.52 ± 0.04 eV
barrier: 3.59 ± 0.04 eV

reactant: CC(=O)Nc1ccc(C(=O)O)cc1
product: C.O=C=Nc1ccc(C(=O)O)cc1
reaction energy: 0.74 ± 0.04 eV
barrier: 3.65 ± 0.04 eV


reactant: CCC(F)(S)NSC#N
product: CCC(=S)NSC#N.F
reaction energy: 0.05 ± 0.03 eV
barrier: 1.53 ± 0.03 eV

reactant: CCC(F)(S)NSC#N
product: CCC(F)=S.N#CSN
reaction energy: 0.53 ± 0.03 eV
barrier: 1.76 ± 0.03 eV

reactant: CCC(F)(S)NSC#N
product: CC/C(S)=N/SC#N.F
reaction energy: 0.23 ± 0.03 eV
barrier: 1.84 ± 0.03 eV

reactant: CCC(F)(S)NSC#N
product: CCC1(F)NSC(=N)S1
reaction energy: -0.31 ± 0.03 eV
barrier: 2.20 ± 0.03 eV

reactant: CCC(F)(S)NSC#N
product: CC/C(F)=N\SC#N.S
reaction energy: 0.59 ± 0.03 eV
barrier: 2.39 ± 0.03 eV

reactant: CCC(F)(S)NSC#N
product: C/C=C(/S)NSC#N.F
reaction energy: 0.57 ± 0.03 eV
barrier: 2.41 ± 0.03 eV

reactant: CCC(F)(S)NSC#N
product: CC.N#CSNC(F)=S
reaction energy: 0.55 ± 0.03 eV
barrier: 3.35 ± 0.03 eV


reactant: OC#CNCF.[C-]#[N+]C(N)C=N
product: N=CC(N)N=C=C(O)[C]NCF
reaction energy: -0.38 ± 0.04 eV
barrier: 0.81 ± 0.04 eV


reactant: C=NC(C)(C)NCS
product: C=NC(C)(C)[NH2+]C[S-]
reaction energy: 0.87 ± 0.02 eV
barrier: 1.28 ± 0.02 eV

reactant: C=NC(C)(C)NCS
product: CC1(C)NCSCN1
reaction energy: -0.84 ± 0.02 eV
barrier: 1.40 ± 0.03 eV

reactant: C=NC(C)(C)NCS
product: C=NC(C)(C)N=C.S
reaction energy: 0.74 ± 0.02 eV
barrier: 1.68 ± 0.02 eV

reactant: C=NC(C)(C)NCS
product: CN1SCNC1(C)C
reaction energy: -0.13 ± 0.03 eV
barrier: 2.50 ± 0.09 eV


reactant: BC(C)C=C=C.O=NC#CO
product: BC(C)CC(=C)C(=C=O)N=O
reaction energy: -3.35 ± 0.03 eV
barrier: 0.54 ± 0.03 eV